Calculated relative energies of isomers, kJ/mol (gas phase, no zero-point energy; best shapes found; from a machine-learned potential, ±2 kJ/mol)

N=C1CCCC1P < C[C@H]1C[C@H](P)C1=N < N[C@]12C[C@H]1C[C@@H]2P < N=C1CC1CCP
0, 79, 144, 158

CC(N)/N=N/CO < CC1NCNN1O < C=NN(O)C(C)N
0, 98, 111

COC(CN)NC(=O)O < COC(CN)N=C(O)O < CO[C-](C[NH3+])NC(=O)O
0, 69, 257

CC(C)CC(=O)C(C)F < C/C=C(/F)OCC(C)C < C/C=C(\CC(C)C)OF
0, 80, 368